[R]CN=C=N with ethanol (addition): calculated barriers for 9 substituents R (electronic energies, gas phase; relative to separate molecules; lowest routes found; ±0.7 kcal/mol)

R = 2-oxopropyl: CC(=O)CCN=C=N.CCO → CCO/C(N)=N\CCC(C)=O

barrier, reaction energy (kcal/mol)
R = silyl, 37.1, -22.6
R = 2-oxopropyl, 37.1, -20.6
R = fluoromethyl, 36.2, -21.2
R = trifluoromethyl, 33.5, -24.6
R = methyl, 34.6, -20.8
R = chloromethyl, 36.5, -22.1
R = acetoxy, 36.2, -21.6
R = trimethylsilyl, 36.7, -21.5
R = dimethylphosphino, 37.8, -21.1